Computed reactions and their energies (electronic energies, gas phase; relative to separate molecules; products apart, ions in contact; closed-shell steps only; from a machine-learned potential)

# C/C(Cl)=C1/[C]O1.C=CC#CPC
  C=CC1=C(PC)C12O/C2=C(\C)Cl   ΔE = -216 ± 4 kJ/mol
# C/C(Cl)=C1\OCCCC1(F)F
  C=CCC(F)(F)C(=O)C(C)Cl   ΔE = 5 ± 3 kJ/mol
  C/C(Cl)=C1\OCCC=C1F.F   ΔE = 69 ± 3 kJ/mol
  C=CCC(F)(F)/C(O)=C(/C)Cl   ΔE = 36 ± 3 kJ/mol
  C=C(Cl)C1=C(F)CCCO1.F   ΔE = 80 ± 3 kJ/mol
  C=C=C1OCCCC1(F)F.Cl   ΔE = 129 ± 3 kJ/mol
# C[C@@](O)(S)S/C=C1\CC[C@@H]1N
  CC(O)=S.N[C@H]1CC[C@@H]1C=S   ΔE = 16 ± 3 kJ/mol
  CC(O)=S.NC1CC/C1=C\S   ΔE = 25 ± 3 kJ/mol
  CC(=O)S/C=C1\CCC1N.S   ΔE = -1 ± 3 kJ/mol
  CC(=S)S/C=C1\CCC1N.O   ΔE = 13 ± 3 kJ/mol
  C=C(O)S.N[C@H]1CC[C@@H]1C=S   ΔE = 89 ± 3 kJ/mol
  CC/C(C=N)=C\SC(C)(O)S   ΔE = -49 ± 3 kJ/mol
# C/N=C(/NS)N(O)/C=C/N
  C/N=C1\N(O)CC(N)N1S   ΔE = -76 ± 3 kJ/mol
# CCC1(N)CC1=N
  C=C([NH-])C(=[NH2+])CC   ΔE = 9 ± 2 kJ/mol
  C=C(N)CC.[C-]#[NH+]   ΔE = 3 ± 2 kJ/mol
# COC1C=N1.N#CN1C2CN21
  COC1=N[C@@H]1/N=C/N1[C@H]2CN21   ΔE = -83 ± 3 kJ/mol
# C/C(F)=C(\OC(O)F)C1=CO1
  C/C(F)=C(\OC=O)C1=CO1.F   ΔE = 16 ± 3 kJ/mol
# C=C(C)C1(C)CC1
  C=CC(C)C(=C)C   ΔE = -17 ± 1 kJ/mol
  C=C(C)C(=C)CC   ΔE = -35 ± 1 kJ/mol
  CC1(C)CC12CC2   ΔE = 57 ± 1 kJ/mol
  C=CC(C)=C(C)C   ΔE = -34 ± 1 kJ/mol
# COC#C[BH-](C)[N+]12COC1(Br)C2
  COC#CB(C)N1COC1(C)Br   ΔE = -278 ± 4 kJ/mol
# C=CC(=C)C=C=O
  C=CC1=CC(=O)C1   ΔE = -6 ± 1 kJ/mol
  C=C1[C@@H]2C(=O)C[C@H]12   ΔE = 78 ± 1 kJ/mol
  O=C=CC1=CCC1   ΔE = 31 ± 1 kJ/mol
# C/C=C(/C)N(CC)NC
  C=N.CC/N=C(\C)CC   ΔE = -38 ± 3 kJ/mol
  C/C=C(C)\N=C\C.CN   ΔE = -46 ± 3 kJ/mol
  C/C=C(/C)NCC.C=N   ΔE = -22 ± 3 kJ/mol
# NC=C=C=C=O.O/N=C1\CNN1
  N[C@@H]1C#CC(=O)[C@]2(CNN2)N1O   ΔE = -16 ± 4 kJ/mol
  NC=C=CC(=O)C1(N=O)CNN1   ΔE = -80 ± 4 kJ/mol
  NC(C=C=C=O)N(O)C1=NNC1   ΔE = -99 ± 4 kJ/mol
  NC=C=C=C[O-].O=NC1=[NH+]NC1   ΔE = 117 ± 9 kJ/mol
  NCC(=C=C=O)O/N=C1\CNN1   ΔE = -134 ± 4 kJ/mol